Lowest calculated barriers found (gas phase, electronic energies; products apart, ions in contact; closed-shell steps only; machine-learned potential)

From CON/C(=N/CCl)SCSN

| product | reaction energy (kcal/mol) | barrier (kcal/mol) | kind |
|---|---|---|---|
| C=[S+]N.CON/C([S-])=N/CCl | 39.4 ± 0.8 | 42.1 ± 0.8 | dissociation |
| CON=C=NCCl.NSCS | 27.4 ± 0.8 | 52.3 ± 0.8 |  |


From CS[C@@]1(C)O[C@H](C)C=C1C

| product | reaction energy (kcal/mol) | barrier (kcal/mol) | kind |
|---|---|---|---|
| CS.Cc1cc(C)c(C)o1 | 4.7 ± 0.7 | 39.3 ± 0.7 | loss of methanethiol |
| CS[C@H]1C(C)=C(C)O[C@@H]1C | -3.4 ± 0.7 | 56.4 ± 2.1 | [1,3] shift of a group |
| C=C/C=C(/C)C(C)(O)SC | 13.9 ± 0.7 | 68.6 ± 0.7 |  |
| CSC1(C)[OH+]C(C)=C[C-]1C | 73.8 ± 0.7 | 80.5 ± 0.7 | [1,2] hydrogen shift |